Calculated reactions (electronic energies, gas phase; relative to separate molecules; closed-shell steps only; ±0.8 kcal/mol)

CN[C:3]#C/[N:2]=[CH:1]/C → CN[C@@:3]12[C][N:2]1[C@H:1]2C (rearrangement): formed C1-C3, N2-C3; activation energy 56.8 kcal/mol

C/[CH:1]=N/C#CN[CH3:2] → C[CH2:1]N=C=[C-][NH+]=[CH2:2] ([1,6] hydrogen shift): broken C2-H3; formed C1-H3; activation energy 69.7 kcal/mol

C/C=N/C#[C:1][NH:2]C → C/C=N\[C]/[CH:1]=[N:2]\C ([1,2] hydrogen shift): broken N2-H3; formed C1-H3; activation energy 70.7 kcal/mol

* * *

CSC1=C(Br)CC[O:1][C:2]1(N)[OH:3] → CS/C(=C(\Br)CC[OH:1])[C:2](N)=[O:3] (rearrangement): broken O1-C2, O3-H4; formed O1-H4; activation energy 37.6 kcal/mol

CSC1=C(Br)CCO[C:1]1([NH2:2])[OH:3] → CSC1=C(Br)CCO[C:1]1=[O:3].[NH3:2] (loss of ammonia): broken C1-N2, O3-H4; formed N2-H4; activation energy 39.8 kcal/mol

CSC1=C(Br)CCO[C:1]1([NH2:2])[OH:3] → CSC1=C(Br)CCO[C:1]1=[NH:2].[OH2:3] (loss of water): broken C1-O3, N2-H4; formed O3-H4; activation energy 51.8 kcal/mol

CSC1=C(Br)CC[O:1][C:2]1(O)[NH2:3] → CS/C(=C(\Br)CC[OH:1])[C:2](O)=[NH:3] (rearrangement): broken O1-C2, N3-H4; formed O1-H4; activation energy 55.4 kcal/mol

CS[C:1]1=C(Br)CCO[C:2]1(N)[OH:3] → CS/[CH:1]=C(\Br)CCO[C:2](N)=[O:3] (rearrangement): broken C1-C2, O3-H4; formed C1-H4; activation energy 57.5 kcal/mol

* * *

CC1CNS[NH:2]/C1=[N:1]/C → CC1CNS[N:2]=C1[NH:1]C ([1,3] hydrogen shift): broken N2-H3; formed N1-H3; activation energy 40.5 kcal/mol

* * *

C/N=C/O[C:4]#[CH:3].N=CCC1=[CH:1][NH:2]1 → C/N=C/O/[CH:4]=[CH:3]/[CH:1]1C(CC=N)=[N:2]1 (addition): broken N2-H5; formed C1-C3, H5-C4; activation energy 12.7 kcal/mol

C/N=C/O[C:4]#[CH:3].N=CC[C:1]1=C[NH:2]1 → C/N=C/O/[CH:4]=[CH:3]/[C:1]1(CC=N)C=[N:2]1 (addition): broken N2-H5; formed C1-C3, H5-C4; activation energy 13.3 kcal/mol

C/N=C/O[C:4]#[CH:3].C1=C([CH2:2]C=[NH:1])N1 → C/N=C/O/[CH:4]=[CH:3]/[NH:1]/C=[CH:2]/C1=CN1 (addition): broken C2-H5; formed N1-C3, H5-C4; activation energy 32.8 kcal/mol

* * *

Br[C@@H]1C[C@@H]1[OH:3].PC1CC[C:2]1=[CH2:1] → P[C@@H]1CC[C@:2]1([CH3:1])[O:3][C@H]1C[C@H]1Br (addition): broken O3-H4; formed C1-H4, C2-O3; activation energy 43.1 kcal/mol

Br[C@@H]1C[C@@H]1[OH:3].PC1CC[C:2]1=[CH2:1] → P[C@@H]1CC[C@H:2]1[CH2:1][O:3][C@H]1C[C@H]1Br (addition): broken O3-H4; formed C1-O3, C2-H4; activation energy 56.0 kcal/mol

* * *

CS[CH:3]([O:2][SiH2:1]C)[OH:4] → CS[CH:3]=[O:2].C[SiH2:1][OH:4] (fragmentation): broken Si1-O2, C3-O4; formed Si1-O4; activation energy 35.6 kcal/mol

C[SiH2]O[CH:1]([OH:2])[S:3]C → C[SH:3].C[SiH2]O[CH:1]=[O:2] (loss of methanethiol): broken C1-S3, O2-H4; formed S3-H4; activation energy 39.9 kcal/mol

C[SiH2:1]OC(O)S[CH3:2] → C[Si@@H:1]1O[C@H](O)S[CH2:2]1.[H:3][H:4] (loss of hydrogen): broken Si1-H3, C2-H4; formed Si1-C2, H3-H4; activation energy 73.2 kcal/mol

C[SiH2]O[CH:1]([OH:2])[S:3][CH3:4] → C[SiH2]O[CH:1]=[S:3].[OH:2][CH3:4] (loss of methanol): broken C1-O2, S3-C4; formed O2-C4; activation energy 76.8 kcal/mol

C[SiH2]O[CH:1](SC)[OH:2] → C[SiH2]O[C:1](SC)=[O:2].[H:3][H:4] (loss of hydrogen): broken C1-H3, O2-H4; formed H3-H4; activation energy 80.2 kcal/mol